Isomers, calculated energies in kcal/mol (electronic energies, gas phase; best shapes found; from a machine-learned potential, ±0.6 kcal/mol)

O=C1C=C(F)C(=O)C1CCl < O=C=C=C(F)C(=O)CCCl < O=C=C=C(F)/C(O)=C\CCl
0.0, 34.6, 41.9

---

CN1OC1CF < CN1OCC1F < CN(F)C1CO1
0.0, 0.6, 15.6

---

CCCC[SiH](F)NS < C[C@H](F)CC[Si@H](N)S < CC(F)CC[SiH2]NS
0.0, 11.2, 52.2

---

O=C1CNCC(=S)O1 < O=C1CNC=C(S)O1 < O=C(O)CNC=C=S < O=C1CN2CC2(S)O1 < C=NCC(=O)OC=S < C=C(S)OC(=O)C=N < O=C=CNCC(O)=S < OC12CN1CC(=S)O2
0.0, 3.2, 14.8, 15.9, 17.4, 17.6, 23.0, 24.5

---

CCC(O)C(=O)C=C=O < CCC(O)C(O)=C=C=O < CCC1OC(O)=C=C1O
0.0, 20.5, 31.4

---

FC(F)COCC(F)(F)F < FCC(F)OCC(F)(F)F < FCC(F)(F)OCC(F)F
0.0, 0.4, 1.0